Loss of acetylene, calculated (gas phase, electronic energies; products apart; closed-shell steps only; from a machine-learned potential)

reaction energy, barrier in eV
C=CCC(=C)C1CO1>>C#C.C=C(C)C1CO1  +1.62 ± 0.01  3.04 ± 0.01
C=CC(O)C(=C)C[SiH3]>>C#C.C/C(=C/O)C[SiH3]  +1.53 ± 0.03  3.03 ± 0.02
C=CO/C(C)=N/CO>>C#C.CC(=O)NCO  +0.56 ± 0.03  2.18 ± 0.03
C=CC(C)(N=S)OC(C)=N>>C#C.CC(=N)O/C(C)=N\S  +0.63 ± 0.09  2.13 ± 0.09